Calculated relative energies of isomers, kcal/mol (gas phase, electronic energies; best shapes found; from a machine-learned potential, ±0.6 kcal/mol)

CC(Cl)/C(S)=C\N < C/C(Cl)=C(\S)CN < CC(Cl)C(=S)CN < C[C@H](Cl)[C@@]1(S)CN1
0.0, 3.9, 4.3, 15.2

C=C1CPN/C=C(C)/C=N\1 < C=C=N/C=C(/C)C1CPN1 < C=C/N=C\[C@@]1(C)[C@H]2NP[C@H]21 < C=C1[N-]C=C(C)C2CP[NH+]12
0.0, 7.8, 16.9, 19.3

C=C(C)OC(CCl)OC < C=C(C)OCC(Cl)OC < C=C(C)OC(Cl)COC
0.0, 0.4, 6.0

C=C(F)C1(C)NCCC1=C < C=C(F)C1(C)C(=C)N1CC < C#CC(C)(NCC)C(=C)F
0.0, 31.7, 31.9

O/C=C1\CCCNC1 < C=CCC(C=O)CN < C[C@H]1C[C@]1(C=O)CN < C=CC/C(=C\O)CN
0.0, 7.4, 8.2, 13.3

CNC(O)(NC)NS < CNC(S)(NC)NO < CNC([S-])(NO)[NH2+]C < CNC([S-])(NC)[NH2+]O
0.0, 32.4, 37.2, 42.0